Calculated reaction energies (gas phase, electronic energies; products apart; closed-shell steps only)

CC(=O)[C@@]1(N)N[C@@]1(Br)C(O)=S

| product | reaction energy (kcal/mol) |
|---|---|
| CC(=O)/C(N)=[NH+]/C(Br)=C(/O)[S-] | -9.7 ± 0.8 |
| CC(=O)[C@@]1(N)N[C@@]1(Br)C(=O)S | -1.6 ± 0.8 |
| C[C@]1(O)SC(=O)[C@]2(Br)N[C@]12N | -10.3 ± 0.8 |
| C[C@]1(O)N2[C@]1(N)[C@]2(Br)C(O)=S | 26.5 ± 0.8 |
| C=C1O[C@](O)(S)[C@]2(Br)N[C@]12N | 12.2 ± 0.8 |

CP(C)C1COO1

| product | reaction energy (kcal/mol) |
|---|---|
| C=O.CP(C)C=O | -52.8 ± 0.5 |

N/C(N=O)=N\N1CC1

| product | reaction energy (kcal/mol) |
|---|---|
| CC/N=N/C(=N)N=O | 0.5 ± 2.1 |
| N/C(=N/O)N1C2CN21 | 11.5 ± 0.6 |